Calculated reactions, lowest barriers found (gas phase, no zero-point energy; closed-shell steps only; from a machine-learned potential)

reaction, barrier, reaction energy (kJ/mol)
CCC1CSCS1 -> CC/C=C/SCS | 298 ± 2 | 80 ± 2
CCC1CSCS1 -> C/C=C/CSCS | 305 ± 9 | 80 ± 2
CCC1CSCS1 -> C=C(CC)SCS | 317 ± 2 | 77 ± 2
CCC1CSCS1 -> CCC(C=S)SC | 322 ± 9 | 64 ± 2
CCC1CSCS1 -> CC1CCSCS1 | 377 ± 2 | -6 ± 2